[R]c1ccco1 with phenol (addition): computed barriers for 5 substituents R (electronic energies, gas phase; relative to separate molecules; lowest routes found; machine-learned potential, ±0.6 kcal/mol)

R = silyl: Oc1ccccc1.[SiH3]c1ccco1 → O=C1C=CC=C[C@H]1[C@H]1C=C([SiH3])OC1

barrier, reaction energy (kcal/mol)
- hydroxy  32.2  7.3
- aminomethyl  37.7  11.0
- H  40.2  13.3
- silyl  40.9  13.1
- formyl  43.0  14.5